Computed reactions, easiest found (gas phase, no zero-point energy; reactants and products apart; closed-shell steps only; from a machine-learned potential)

reaction, barrier, reaction energy (kJ/mol)
CC(O)C/C=N/CCl>>C=CNCCl.CC=O  149 ± 2  72 ± 2
CC(O)C/C=N/CCl>>CC(O)/C=C/NCCl  296 ± 2  13 ± 2
CC(O)C/C=N/CCl>>C=CC/C=N/CCl.O  313 ± 2  78 ± 2
CC(O)C/C=N/CCl>>C/C=N/CCl.CC=O  380 ± 2  67 ± 2
CCC(N)(O)S.OCN=C1CC1>>CCC(N)(S)OC1(NCO)CC1  147 ± 4  -102 ± 4
CC(S)SN>>CC=S.NS  166 ± 1  103 ± 2
CC(S)SN>>CC(=S)S.N  238 ± 2  6 ± 2
CC(S)SN>>CC(N)SS  246 ± 2  -46 ± 1
CC(S)SN>>C=CSN.S  270 ± 8  89 ± 1
C1=NC23O[S+]2[C-]3C1>>O=C1N=CCC1=S  69 ± 9  -214 ± 2
C1=NC23O[S+]2[C-]3C1>>C1=CC2[S+]3OC23[N-]1  144 ± 2  -36 ± 2
CCOC(Br)(CC)CCl>>Br.C/C=C(/CCl)OCC  174 ± 3  100 ± 3
CCOC(Br)(CC)CCl>>CCBr.CCC(=O)CCl  260 ± 3  30 ± 3
CCOC(Br)(CC)CCl>>C=C.CCC(O)(Br)CCl  274 ± 3  79 ± 3
CCOC(Br)(CC)CCl>>CC/C(Br)=C/Cl.CCO  326 ± 3  100 ± 3
CCOC(Br)(CC)CCl>>C/C=C(\Br)CCl.CCO  330 ± 3  94 ± 3
CCOC(Br)(CC)CCl>>CC/C(Br)=C\Cl.CCO  331 ± 3  99 ± 3
C=NN[C@H]1C[C@H]1[C@H](C)S>>C#N.C[C@H](S)[C@@H]1C[C@@H]1N  256 ± 3  -52 ± 3
C=NN[C@H]1C[C@H]1[C@H](C)S>>C=C[C@@H]1C[C@@H]1NN=C.S  274 ± 3  101 ± 3
C=NN[C@H]1C[C@H]1[C@H](C)S>>C/N=N/[C@H]1C[C@H]1[C@H](C)S  276 ± 3  -7 ± 3
C=NN[C@H]1C[C@H]1[C@H](C)S>>C=NNCC(=C)C(C)S  292 ± 3  -19 ± 3
C=NN[C@H]1C[C@H]1[C@H](C)S>>[CH]NN[C@H]1C[C@H]1[C@H](C)S  342 ± 3  174 ± 3